Computed reactant, transition state and product (electronic energies, gas phase; from a machine-learned potential, ±0.7 kcal/mol)

CC1(SSCF)CCCC1 → C=C1CCCC1.FCSS

Start (Å)
C -1.23 -1.09 -0.74
C -0.52 0.03 -0.01
S 0.68 0.88 -1.12
S 2.36 -0.26 -1.18
C 2.09 -1.39 -2.55
F 1.45 -2.55 -2.17
C 0.14 -0.40 1.30
C 0.39 0.90 2.07
C -0.70 1.89 1.58
C -1.44 1.17 0.44
H -1.98 -1.54 -0.08
H -0.53 -1.87 -1.04
H -1.73 -0.72 -1.63
H 1.50 -0.89 -3.31
H 3.08 -1.66 -2.93
H 1.03 -1.00 1.15
H -0.59 -1.02 1.83
H 1.38 1.29 1.83
H 0.36 0.75 3.14
H -1.39 2.15 2.38
H -0.25 2.81 1.22
H -2.37 0.71 0.80
H -1.71 1.83 -0.38

Saddle point (Å), 61.7 kcal/mol above the start
C -1.35 -1.02 -0.76
C -0.99 -0.28 0.38
S 0.67 1.26 -1.58
S 2.37 0.11 -1.38
C 2.11 -1.21 -2.54
F 1.21 -2.18 -2.08
C 0.16 -0.56 1.25
C 0.53 0.77 1.91
C -0.70 1.70 1.74
C -1.69 0.94 0.84
H -2.34 -0.86 -1.17
H -0.92 -2.01 -0.87
H -0.61 -0.28 -1.37
H 1.71 -0.82 -3.47
H 3.07 -1.71 -2.68
H 0.98 -1.03 0.69
H -0.19 -1.31 1.98
H 1.39 1.19 1.40
H 0.79 0.63 2.96
H -1.15 1.95 2.69
H -0.39 2.62 1.26
H -2.56 0.59 1.40
H -2.08 1.52 -0.00

Product (Å), 22.6 kcal/mol from the start
C -1.56 -1.13 -0.39
C -1.10 -0.31 0.55
S 0.80 1.16 -2.35
S 2.37 -0.01 -1.74
C 2.22 -1.42 -2.84
F 1.19 -2.26 -2.47
C 0.16 -0.51 1.36
C 0.50 0.90 1.86
C -0.88 1.50 2.13
C -1.72 1.02 0.94
H -2.47 -0.92 -0.93
H -1.03 -2.04 -0.65
H -0.16 0.53 -1.64
H 2.04 -1.08 -3.86
H 3.16 -1.97 -2.76
H 0.95 -0.98 0.79
H -0.07 -1.15 2.22
H 1.00 1.46 1.07
H 1.15 0.90 2.74
H -1.28 1.09 3.06
H -0.87 2.59 2.23
H -2.78 0.93 1.16
H -1.62 1.73 0.11

Bond lengths, start to saddle to product (Å; atoms in order): C1–H13 1.09, 1.22, 2.51; C2–S3 1.85, 2.99, 3.76; S3–H13 2.94, 2.00, 1.35